Partners for CC(O)Br: lowest calculated barriers found (electronic energies, gas phase; relative to separate molecules; products apart, ions in contact; closed-shell steps only; machine-learned potential, ±0.6 kcal/mol)

| partner | products | barrier (kcal/mol) | reaction energy (kcal/mol) |
|---|---|---|---|
| trimethylamine | CC=O.C[NH+](C)C.[Br-] | -6.2 | -17.8 |
| cyclopentadiene | CC(Br)OC1CC=CC1 | 52.6 | -13.5 |
| hydrogen fluoride | CC(F)Br.O | 69.3 | +2.6 |
| nitrone | CC=O.CN(O)CBr | -4.7 | -6.1 |
| N,N-dimethylvinylamine | CC(Br)N(C)C.CC=O | 10.4 | -11.8 |